[1,3] hydrogen shift, calculated (gas phase, electronic energies; closed-shell steps only; ±0.6 kcal/mol)

barrier in kcal/mol
CC1=N[C@@]2(CO)O[C@H]2C1 → C=C1C[C@@H]2O[C@]2(CO)N1: 71.2
C=C(CF)[Si@@H](C(=O)O)[C@H](C)F → C=C(CF)[Si](=C(O)O)C(C)F: 65.1
C=C(N)OC(C)(C)OC → COC(C)(C)OC(C)=N: 57.5
C=C(O)C(=O)CSC(O)CC → C=C(O)/C(O)=C\SC(O)CC: 71.4
C=CC(F)NC(=C)C → C=CC(F)N=C(C)C: 64.7
NC1=CCC(=O)CO1 → N=C1CCC(=O)CO1: 59.1
C=NO/C(CC)=C(/S)Br → C=NOC(CC)C(=S)Br: 58.5
CCC/C(CO)=C(/C)N → [CH2-]/C([NH3+])=C(\CO)CCC: 77.6
CC(=S)C(O)(F)CN → C=C(S)C(O)(F)CN: 66.1
CCC(OC)/C(C)=C/N → CC[C@@H](OC)[C@@H](C)C=N: 73.4
CCC1=CCC1=C=S → CCC1=CC=C1C=S: 76.5
COCC(C)C(N)=C=C=O → COCC(C)C(=N)C=C=O: 43.5
CC1=NSSC(S)C1 → CC1=NS[SH+]C([S-])C1: 40.2
CC(Cl)C(=O)P(C)C → C/C(Cl)=C(\O)P(C)C: 66.4
CNC(=O)NF → C[NH2+]/C([O-])=N/F: 48.5
CC1=NC(C)(F)NOC1 → C=C1CONC(C)(F)N1: 70.5
O=CC1OCNCC1=O → O=CC1=C(O)CNCO1: 62.7
COC(=S)C=C=CO → COC(S)=C=C=CO: 64.0
C=C(CN)C(CC)C(C)=S → C=C(S)C(CC)C(=C)CN: 62.6
C=C1CCC(=S)C1Cl → C=C1CC=C(S)C1Cl: 61.4
COC(F)(CC=O)C(C)=O → C=C(O)C(F)(CC=O)OC: 71.8
C/C(CO)=C(/C)CC(N)=O → C/C(CO)=C(/C)CC(=N)O: 46.5
C/C(O)=C(/C)C(F)=S → CC(=O)C(C)C(F)=S: 55.2
C[C@@H]1CN[C@@](S)(N=O)O1 → C[C@@H]1CN[C@@]([S-])([NH+]=O)O1: 23.5
C[C@@H]1OC[C@]1(C)N → C[C@@H]1O[CH-][C@]1(C)[NH3+]: 77.3